Calculated reactions, lowest barriers found (gas phase, no zero-point energy; products apart; machine-learned potential)

{"reactant": "CC1=CCNC(Br)=C1", "reactions_kj_mol": [{"product": "CC1=CC(Br)=NCC1", "barrier": 193, "reaction_energy": -24, "error": 2, "type": "[1,5] hydrogen shift"}, {"product": "C=C/C(C)=C\\C(=N)Br", "barrier": 198, "reaction_energy": 32, "error": 2, "type": "ring opening"}, {"product": "CC1=CC(Br)NC=C1", "barrier": 225, "reaction_energy": -56, "error": 2, "type": "[1,5] hydrogen shift"}, {"product": "Br.CC1=CCN=C=C1", "barrier": 241, "reaction_energy": 245, "error": 2, "type": "loss of hydrogen bromide"}, {"product": "CC1=C[C@H](Br)N2C[C@@H]12", "barrier": 297, "reaction_energy": 67, "error": 2}]}

{"reactant": "CSC1C=C(C2CC2)C1", "reactions_kj_mol": [{"product": "C=C(/C=C/SC)C1CC1", "barrier": 122, "reaction_energy": -39, "error": 3, "type": "ring opening"}, {"product": "C1=CC(C2CC2)C1.C=S", "barrier": 197, "reaction_energy": 131, "error": 3}, {"product": "C=CCC1=CC(SC)C1", "barrier": 260, "reaction_energy": -19, "error": 9}]}

{"reactant": "C=NC(OC)C(C)C", "reactions_kj_mol": [{"product": "C/N=C/C(C)C.C=O", "barrier": 189, "reaction_energy": 46, "error": 2, "type": "loss of formaldehyde"}, {"product": "C/N=C/OC.C=CC", "barrier": 243, "reaction_energy": 64, "error": 2, "type": "loss of propene"}, {"product": "C=NC.CC(C)C=O", "barrier": 303, "reaction_energy": 33, "error": 2}]}